Computed reactions, easiest found (gas phase, no zero-point energy; relative to separate molecules; products apart, ions in contact; closed-shell steps only)

reaction, reaction energy, barrier (kcal/mol)
CC(C)C(C)ON(C)N >> CC(C)C(C)O.CN=N  -12.7 ± 0.6  40.9 ± 0.7
CO[C@]1(C)C[C@@]1(C)Br >> Br.C=C1CC1(C)OC  32.6 ± 0.6  62.8 ± 0.6
CO[C@]1(C)C[C@@]1(C)Br >> C=[O+][C-](C)CC(C)Br  34.4 ± 0.6  75.8 ± 2.1
CO[C@]1(C)C[C@@]1(C)Br >> C=C1CC1(C)Br.CO  29.2 ± 0.6  77.0 ± 0.6
COC1OC(/C(S)=N/N)=C1C >> CO/C=C(\C)C(=O)/C(S)=N/N  -26.7 ± 0.8  17.2 ± 0.8
COC1OC(/C(S)=N/N)=C1C >> CO[C@H]1O/C(=C(/[S-])N=[NH2+])[C@H]1C  1.6 ± 0.8  38.8 ± 0.8
COC1OC(/C(S)=N/N)=C1C >> CC#C/C(S)=N/N.COC=O  1.1 ± 0.8  63.2 ± 0.8
C=C(O)/C(=C\C)CCC >> C=C/C(CCC)=C(\C)O  -2.6 ± 0.4  38.0 ± 0.4
C=C(O)/C(=C\C)CCC >> C/C=C(/CCC)C(C)=O  -10.9 ± 0.4  55.0 ± 0.4
C=C(O)/C(=C\C)CCC >> CCCC1(CC)CC1=O  12.5 ± 0.4  55.7 ± 0.4
C=C(O)/C(=C\C)CCC >> C#C/C(=C\C)CCC.O  25.3 ± 0.4  82.8 ± 0.4
CC1=C(O)N(C)O1.COC#CS >> CO/C(=C\S)C1(C)ON(C)C1=O  -76.2 ± 0.8  11.3 ± 0.8
CC1=C(O)N(C)O1.COC#CS >> COC(=C=S)[C@]1(C)ON(C)[C@H]1O  -50.1 ± 0.8  15.3 ± 0.9
S[C@]12BN[C@H](C1)OCO2 >> OCOC1CC(=S)BN1  0.2 ± 0.7  41.8 ± 0.6
S[C@]12BN[C@H](C1)OCO2 >> BNC1CC(=S)OCO1  6.1 ± 0.6  66.1 ± 0.6
S[C@]12BN[C@H](C1)OCO2 >> OCOC1(S)BN=CC1  24.4 ± 0.6  67.3 ± 0.7
S[C@]12BN[C@H](C1)OCO2 >> OCOC12CC=N[BH-]1[SH+]2  25.7 ± 0.6  67.7 ± 0.7
S[C@]12BN[C@H](C1)OCO2 >> SC12CC=N[BH-]1[OH+]CO2  13.6 ± 0.7  70.7 ± 0.6
S[C@]12BN[C@H](C1)OCO2 >> CC1NBC(=S)OCO1  -2.3 ± 0.7  71.8 ± 0.6
CC(=O)OCC(N)([O-])F >> C=C([O-])OCC(=O)F.N  14.9 ± 0.7  30.6 ± 0.6
FC/N=N/C1=CCC1 >> C=CC(=C)/N=N/CF  -6.0 ± 0.6  36.2 ± 0.6
FC/N=N/C1=CCC1 >> FCN1N=C2CCC21  23.0 ± 0.6  49.1 ± 0.6
FC/N=N/C1=CCC1 >> F/C=N/NC1=CCC1  -3.6 ± 0.6  63.4 ± 0.6
FC/N=N/C1=CCC1 >> FCN/N=C1/C=CC1  -6.0 ± 0.6  74.3 ± 0.6